Calculated reactions and barriers (gas phase, electronic energies; reactants and products apart; closed-shell steps only; machine-learned potential)

reactant: CS[C:1]#C[S:2][CH:3](C)[NH:4]N
product: C/[CH:3]=[N:4]\N.CS[CH:1]=C=[S:2]
bonds: broken S2–C3, N4–H5; formed C1–H5
barrier: 1.04 ± 0.03 eV
reaction energy: 0.24 ± 0.03 eV

reactant: CS[C:1]#C[S:2][CH:3](NN)[CH3:4]
product: CS[CH:1]=C=[S:2].NN[CH:3]=[CH2:4]
bonds: broken S2–C3, C4–H5; formed C1–H5
barrier: 1.57 ± 0.03 eV
reaction energy: 0.63 ± 0.03 eV

reactant: C[S:1]C#C[S:2][CH:3](C)[NH:4][NH2:5]
product: C[CH:3]=[NH:4].C[S+:1](C#C[S-:2])[NH2:5]
bonds: broken S2–C3, N4–N5; formed S1–N5
barrier: 2.60 ± 0.10 eV
reaction energy: 0.92 ± 0.03 eV

reactant: CCCC(C)([SiH3:1])[C:2](C#N)=[O:3]
product: CCC[C@]1(C)[SiH2:1][C@:2]1(C#N)[OH:3]
bonds: broken Si1–H4; formed Si1–C2, O3–H4
barrier: 2.36 ± 0.03 eV
reaction energy: 0.93 ± 0.03 eV

reactant: CC[CH2:1][C:2](C)([SiH3])[C:3](=O)C#[N:4]
product: CC/[CH:1]=[C:2](\C)[SiH3].O=[C:3]=C=[NH:4]
bonds: broken C1–H5, C2–C3; formed N4–H5
barrier: 3.04 ± 0.03 eV
reaction energy: 2.92 ± 0.03 eV

reactant: CCC[C:1](C)(C(=O)C#[N:3])[SiH3:2]
product: CCC/[C:1](C)=C(\[O-])C#[N+:3][SiH3:2]
bonds: broken C1–Si2; formed Si2–N3
barrier: 3.08 ± 0.03 eV
reaction energy: 1.17 ± 0.03 eV

reactant: CC[CH2:1]C(C)([SiH3])C(=O)C#[N:2]
product: CC[C@H:1]1[C@](C)([SiH3])C([O-])=C=[NH+:2]1
bonds: broken C1–H3; formed C1–N2, N2–H3
barrier: 3.59 ± 0.03 eV
reaction energy: 1.41 ± 0.03 eV

reactant: CC/C(=C/[NH2:1])[CH:2](C)[NH2:3]
product: CC/C(C=[NH:1])=[CH:2]\C.[NH3:3]
bonds: broken N1–H4, C2–N3; formed N3–H4
barrier: 1.63 ± 0.02 eV
reaction energy: 0.39 ± 0.02 eV

reactant: CC/[C:1](C(C)N)=[CH:2]/N
product: CC[C@H:1]([C@H](C)N)[C:2]N
bonds: broken C2–H3; formed C1–H3
barrier: 2.86 ± 0.02 eV
reaction energy: 1.46 ± 0.02 eV

reactant: CC/C(=C/[NH2:1])[CH:2](N)[CH3:3]
product: CC/C(C=[NH:1])=[CH:2]/N.[CH4:3]
bonds: broken N1–H4, C2–C3; formed C3–H4
barrier: 2.89 ± 0.02 eV
reaction energy: 0.30 ± 0.02 eV

reactant: CC/C(=C/N)[CH:1]([CH3:2])[NH2:3]
product: CC/C(=C/N)[CH:1]=[CH2:2].[NH3:3]
bonds: broken C1–N3, C2–H4; formed N3–H4
barrier: 3.01 ± 0.02 eV
reaction energy: 0.57 ± 0.02 eV

reactant: CB(S)[CH:3]=[O:4].O[C:1]1=C[CH2:2]C=C1
product: CB(S)[CH:3]([C:1]1(O)C=C[CH:2]=C1)[OH:4]
bonds: broken C2–H5; formed C1–C3, H5–O4
barrier: 0.95 ± 0.03 eV
reaction energy: -0.53 ± 0.03 eV

reactant: C[B:3](S)[CH:4]=O.OC1=[CH:1]C[CH:2]=C1
product: C[B-:3](S)([CH:2]1C=C(O)[CH2:1]C1)[C:4]#[O+]
bonds: broken C4–H5; formed C1–H5, C2–B3
barrier: 1.37 ± 0.03 eV
reaction energy: -1.11 ± 0.03 eV

reactant: CB(S)[CH:3]=O.OC1=[CH:1]C[CH:2]=C1
product: CB(S)[C:3](=O)[CH:1]1C[CH2:2]C=C1O
bonds: broken C3–H4; formed C1–C3, C2–H4
barrier: 1.48 ± 0.04 eV
reaction energy: -1.21 ± 0.03 eV

reactant: O=CB(S)[CH3:3].OC1=[CH:1]C[CH:2]=C1
product: O=CB(S)[CH2:3][CH:2]1C=C(O)[CH2:1]C1
bonds: broken C3–H4; formed C1–H4, C2–C3
barrier: 1.67 ± 0.04 eV
reaction energy: -0.71 ± 0.03 eV

reactant: O=CB(S)[CH3:3].OC1=[CH:1]C[CH:2]=C1
product: O=CB(S)[CH2:3][CH:1]1C[CH2:2]C=C1O
bonds: broken C3–H4; formed C1–C3, C2–H4
barrier: 2.01 ± 0.04 eV
reaction energy: -0.78 ± 0.03 eV

reactant: CC[CH:1](C#N)/C=[N:2]/OC
product: CC/[C:1](C#N)=C\[NH:2]OC
bonds: broken C1–H3; formed N2–H3
barrier: 2.80 ± 0.03 eV
reaction energy: 0.37 ± 0.03 eV

reactant: CO/N=C/[CH:3](C#[N:4])[CH2:2][CH3:1]
product: CO/N=C/[CH:3]=C=[NH:4].[CH2:1]=[CH2:2]
bonds: broken C1–H5, C2–C3; formed N4–H5
barrier: 2.92 ± 0.03 eV
reaction energy: 2.09 ± 0.03 eV

reactant: CC[CH:1](/C=N/OC)[C:2]#[N:3]
product: CC[C:1]1(/C=N/OC)[CH:2]=[N:3]1
bonds: broken C1–H4; formed C1–N3, C2–H4
barrier: 3.39 ± 0.09 eV
reaction energy: 1.70 ± 0.03 eV

reactant: N[CH:1]1COC(=S)[S:2]1
product: [NH2+]=[CH:1]COC(=S)[S-:2]
bonds: broken C1–S2
barrier: 1.59 ± 0.02 eV
reaction energy: 1.56 ± 0.02 eV

reactant: S=C1OC[CH:2]([NH2:1])[S:3]1
product: S=C(OC[CH:2]=[NH:1])[SH:3]
bonds: broken N1–H4, C2–S3; formed S3–H4
barrier: 2.06 ± 0.02 eV
reaction energy: 0.76 ± 0.02 eV

reactant: N[CH:1]1[CH2:2]OC(=S)[S:3]1
product: N/[CH:1]=[CH:2]/OC(=S)[SH:3]
bonds: broken C1–S3, C2–H4; formed S3–H4
barrier: 2.26 ± 0.02 eV
reaction energy: 0.87 ± 0.02 eV

reactant: N[CH:1]1CO[C:2](=S)[S:3]1
product: N[C:1](CO[CH:2]=S)=[S:3]
bonds: broken C1–H4, C2–S3; formed C2–H4
barrier: 3.10 ± 0.02 eV
reaction energy: 0.20 ± 0.02 eV

reactant: S=C1O[CH2:3][CH:2]([NH2:1])S1
product: S=C(O[CH3:3])S[CH:2]=[NH:1]
bonds: broken N1–H4, C2–C3; formed C3–H4
barrier: 4.90 ± 0.02 eV
reaction energy: 0.76 ± 0.02 eV

reactant: C1=NC[C:2]1=[CH2:1].FC[NH:4]C=[O:3]
product: FC/[N:4]=C\[O:3][CH2:1][CH:2]1C=NC1
bonds: broken N4–H5; formed C1–O3, C2–H5
barrier: 2.51 ± 0.03 eV
reaction energy: 0.09 ± 0.03 eV

reactant: C1=NC[C:2]1=[CH2:1].O=C[NH:3]CF
product: O=C[N:3](CF)[C:2]1([CH3:1])C=NC1
bonds: broken N3–H4; formed C1–H4, C2–N3
barrier: 2.71 ± 0.03 eV
reaction energy: -0.94 ± 0.03 eV

reactant: C1=NC[C:2]1=[CH2:1].O=C[NH:3]CF
product: O=C[N:3](CF)[CH2:1][CH:2]1C=NC1
bonds: broken N3–H4; formed C1–N3, C2–H4
barrier: 2.98 ± 0.03 eV
reaction energy: -0.90 ± 0.03 eV

reactant: C=[C:1]1CN=[CH:2]1.O=C[NH:3]CF
product: C=[CH:1]C/N=[CH:2]\[N:3](C=O)CF
bonds: broken C1–C2, N3–H4; formed C1–H4, C2–N3
barrier: 3.65 ± 0.03 eV
reaction energy: -1.06 ± 0.03 eV

reactant: C=[C:1]1CN=[CH:2]1.O=C[NH:3]CF
product: C=[C:1](CN=[CH2:2])[N:3](C=O)CF
bonds: broken C1–C2, N3–H4; formed C1–N3, C2–H4
barrier: 3.98 ± 0.03 eV
reaction energy: -0.98 ± 0.03 eV

reactant: CC([SH:1])/[CH:2]=C/C=[O:3]
product: C[C@@H]1[S:1][C@H:2]1/C=C\[OH:3]
bonds: broken S1–H4; formed S1–C2, O3–H4
barrier: 1.56 ± 0.02 eV
reaction energy: 0.26 ± 0.02 eV

reactant: SC([CH3:1])/[CH:2]=C/C=[O:3]
product: S[C@H]1[CH2:1][C@H:2]1/C=C\[OH:3]
bonds: broken C1–H4; formed C1–C2, O3–H4
barrier: 2.66 ± 0.02 eV
reaction energy: 0.81 ± 0.02 eV

reactant: C[CH:1](S)/C=C/C=[O:2]
product: C/[C:1](S)=C/C=C\[OH:2]
bonds: broken C1–H3; formed O2–H3
barrier: 2.82 ± 0.02 eV
reaction energy: 0.17 ± 0.02 eV

reactant: CC(S)/C=[CH:1]/C=[O:2]
product: CC(S)C=[C:1]=C[OH:2]
bonds: broken C1–H3; formed O2–H3
barrier: 3.21 ± 0.02 eV
reaction energy: 1.11 ± 0.02 eV